Calculated reactions, lowest barriers found (electronic energies, gas phase; reactants and products apart; closed-shell steps only; machine-learned potential)

reaction, barrier, reaction energy (eV)
C=N/C(N)=N/C.O=C1SNC1=S -> C=N/C(=N/C)[NH2+]C(=O)C(=S)N[S-] | 0.48 ± 0.04 | 0.27 ± 0.04
C=N/C(N)=N/C.O=C1SNC1=S -> C=N/C(=N/C)NC(=S)C(=O)SN | 1.56 ± 0.04 | -1.17 ± 0.04
C1NCSNO1.CSSC(C)O -> CSS[C@H](C)[C@@H]1NCONS1.O | 3.79 ± 0.09 | -0.40 ± 0.04
C=C(Cl)CCl.C=C(O)C1C=C1 -> CC(Cl)(CCl)CC(=O)C1C=C1 | 1.23 ± 0.03 | -1.67 ± 0.03
C=C(Cl)CCl.C=C(O)C1C=C1 -> O=C(CCC(Cl)CCl)C1C=C1 | 1.28 ± 0.03 | -1.66 ± 0.03
C/N=C/C(C)(OC)SC -> C=O.CN/C=C(\C)SC | 2.28 ± 0.03 | 0.61 ± 0.03
C/N=C/C(C)(OC)SC -> C=N/C=C(\C)OC.CS | 2.44 ± 0.09 | 0.79 ± 0.03
C/N=C/C(C)(OC)SC -> C=C(/C=N/C)SC.CO | 2.84 ± 0.03 | 0.71 ± 0.03
C/N=C/C(C)(OC)SC -> C/N=C/C(C)=S.COC | 3.35 ± 0.03 | 0.84 ± 0.03
CCN(C)[SiH](O)CC -> CC.CCN(C)[SiH]=O | 2.65 ± 0.02 | 1.35 ± 0.02
CCN(C)[SiH](O)CC -> C=C.CC[SiH](O)NC | 3.11 ± 0.02 | 0.86 ± 0.02
CCN(C)[SiH](O)CC -> C/C=N/C.CC[SiH2]O | 3.40 ± 0.02 | 1.67 ± 0.02
CCN(C)[SiH](O)CC -> C=C.CCN(C)[SiH2]O | 3.60 ± 0.03 | 1.48 ± 0.02
CCN(C)[SiH](O)CC -> C=NCC.CC[SiH2]O | 3.61 ± 0.03 | 1.85 ± 0.02
C=CC(S)CC.NO[C@@H]1[C@H]2C[C@H]21 -> CC[C@H](S)[C@@H](C)NO[C@@H]1[C@H]2C[C@H]21 | 2.55 ± 0.04 | -0.94 ± 0.04